[R]C1COC(=O)C1: computed barriers against R (electronic energies, gas phase; closed-shell steps only; lowest routes found; ±2 kJ/mol)

R = carboxy: O=C1CC(C(=O)O)CO1 → C=C(CC(=O)O)C(=O)O

R,barrier / kJ/mol,reaction energy / kJ/mol
dihydroxyboryl,338,16
aminomethyl,357,25
propargyl,363,26
mercapto,384,19
allyl,387,25
2-hydroxyethyl,388,17
carboxy,392,20
phenoxy,403,17